Isomers, calculated energies in kcal/mol (electronic energies, gas phase; best shapes found; ±0.6 kcal/mol)

| isomer | energy |
|---|---|
| Oc1ccccn1 | 0.0 |
| O=C1C=CCC=N1 | 24.0 |
| C#C/C(O)=N\C=C | 65.7 |
| N=CCC=C=C=O | 66.5 |
| OC1=C=CCC=N1 | 80.0 |
| OC1=NCCC#C1 | 84.9 |

| isomer | energy |
|---|---|
| C=C=C1NCC1(C)CC#N | 0.0 |
| C#C[C@H]1NC[C@]1(C)CC#N | 3.2 |
| C#C[C@@]12NC[C@]1(C)CC2=N | 24.6 |
| C#CC1(C(=C)N)NCC1=C | 27.7 |

| isomer | energy |
|---|---|
| C=C1CSSC1CC | 0.0 |
| C=C(CS)C(=S)CC | 14.0 |
| C=C(C=S)C(S)CC | 16.0 |

| isomer | energy |
|---|---|
| C[C@@H]1CN(N)C(=O)[C@@H]1S | 0.0 |
| C=C(C)C(S)C(=O)NN | 14.8 |
| CC1(C)SC1/C(O)=N/N | 16.2 |